Easiest computed reactions found for CC#CCS(=O)(=O)Cl, by partner (gas phase, electronic energies; reactants and products apart; closed-shell steps only; ±0.04 eV)

| partner | products | barrier (eV) | reaction energy (eV) |
|---|---|---|---|
| ozone | CC1=C(CS(=O)(=O)Cl)OOO1 | 0.30 | -2.78 |
| aniline | CC1=C(CS(=O)(=O)Cl)[C@H]2C=C[C@@H]1C=C2N | 1.59 | -0.48 |
| furan | CC(=C=CS(=O)(=O)Cl)C1C=COC1 | 1.79 | -0.27 |
| hydrazine | CC#CCS(=O)O.Cl.N=N | 2.03 | +0.84 |